Calculated reactions, lowest barriers found (gas phase, no zero-point energy; reactants and products apart; closed-shell steps only; machine-learned potential)

reaction, reaction energy, barrier (kcal/mol)
C#CCCCS.CN1OC1=C=N -> C=C(CCCS)C1(C#N)ON1C | -82.0 ± 0.8 | 10.0 ± 0.8
CCC/N=N/SC1(F)CC1 -> C/C=C(/F)S/N=N/CCC | -8.1 ± 0.7 | 66.4 ± 2.1
CCC/N=N/SC1(F)CC1 -> C=CC(F)S/N=N/CCC | -5.8 ± 0.7 | 68.2 ± 0.7
C=NCCOC=O -> C=CN=C.O=CO | 12.5 ± 0.5 | 52.1 ± 0.5
C=NCCOC=O -> C=NCCO.[C-]#[O+] | 11.1 ± 0.5 | 68.7 ± 0.5
C=NCCOC=O -> C=NCC=O.C=O | 33.5 ± 0.5 | 73.1 ± 0.5
C=NCCOC=O -> C=NCC.O=C=O | -19.7 ± 0.5 | 84.3 ± 0.5